Calculated reactions (electronic energies, gas phase; relative to separate molecules; closed-shell steps only; machine-learned potential, ±3 kJ/mol)

CC(CCl)NN

| product | barrier (kJ/mol) |
|---|---|
| C=C(C)NN.Cl | 249 |
| CC/C=N/N.Cl | 252 |
| CC(=N)CCl.N | 286 |
| CC([CH-]Cl)[NH2+]N | 305 |


CN(C)BO.NCOC(N)=S

| product | barrier (kJ/mol) |
|---|---|
| CN(C)B(O)NC(=S)OCN.[H][H] | 250 |
| CN(C)BOC(N)=S.NCO | 294 |
| CN(BO)CC(N)=S.NCO | 395 |


CNCCCN.PC1C=C1Cl

| product | barrier (kJ/mol) |
|---|---|
| C[NH+](CCCN)C1[C-](Cl)C1P | 80 |
| CNCCC[NH2+][C@@H]1[C-](Cl)[C@H]1P | 104 |


F[B-](F)(F)/[NH+]=C/CCCl

| product | barrier (kJ/mol) |
|---|---|
| FB(F)NC(F)CCCl | 164 |
| F.FB(F)/N=C/CCCl | 191 |
| C=C/C=[NH+]/[B-](F)(F)F.Cl | 257 |
| CC(Cl)/C=[NH+]/[B-](F)(F)F | 348 |
| F[B-](F)(F)[NH2+][C@@H]1C[C@H]1Cl | 382 |


C=CN1C(=O)CC(=O)NC1=O

| product | barrier (kJ/mol) |
|---|---|
| C=CN1C(=O)CC(=O)N=C1O | 196 |
| C=CN1C(=O)CC(O)=NC1=O | 199 |
| C#C.O=C1CC(=O)NC(O)=N1 | 296 |
| C=CNC(=O)NC(=O)C=C=O | 301 |
| C/C=N/C(=O)CC(=O)N=C=O | 320 |
| C=CNC(=O)CC(=O)N=C=O | 355 |
| C=CN(C(=N)O)C(=O)C=C=O | 359 |


C=C=C=C(C)C(Cl)N(C)C

| product | barrier (kJ/mol) |
|---|---|
| C=C=C/C(C)=C/Cl.C=NC | 256 |
| C=CC1=C(C)C1(Cl)N(C)C | 258 |
| C=C(C#CC)C(Cl)N(C)C | 266 |